Calculated reactions, lowest barriers found (gas phase, electronic energies; reactants and products apart; closed-shell steps only; machine-learned potential)

From CC#CC(O)=S.CC(Cl)c1ncco1
1. CC1=C=C(O)S[C@@H]2N=C([C@@H](C)Cl)O[C@H]12; Ea = 1.32 ± 0.04 eV; ΔE +0.04 ± 0.04 eV  ([4+2] cycloaddition)
2. CC1=C=C(O)S[C@@H]2N=C([C@H](C)Cl)O[C@H]12; Ea = 1.33 ± 0.04 eV; ΔE +0.02 ± 0.04 eV  ([4+2] cycloaddition)
3. CC(=C=C(O)S)c1coc(C(C)Cl)n1; Ea = 1.83 ± 0.04 eV; ΔE -0.47 ± 0.04 eV  (addition)

* * *

From C=C1CSC(F)C(=S)O1
1. C=C=CSC(F)C(=O)S; Ea = 2.74 ± 0.03 eV; ΔE +0.76 ± 0.03 eV
2. C=C(C)OC(=S)C(F)=S; Ea = 2.83 ± 0.03 eV; ΔE +0.39 ± 0.03 eV
3. C=C(CF)OC(=S)C=S; Ea = 2.90 ± 0.03 eV; ΔE +0.72 ± 0.03 eV
4. CC(=O)CSC(F)=C=S; Ea = 2.90 ± 0.03 eV; ΔE +0.58 ± 0.03 eV
5. C=C1CSC(F)C(=O)S1; Ea = 3.00 ± 0.03 eV; ΔE -0.53 ± 0.03 eV  ([1,3] shift of a group)

* * *

From Cc1c[nH][pH]c1=O
1. CC1C=[NH+]P=C1[O-]; Ea = 1.82 ± 0.02 eV; ΔE +0.65 ± 0.02 eV  (hydrogen shift)
2. C/C(C=N)=C1\OP1; Ea = 2.03 ± 0.02 eV; ΔE +1.69 ± 0.02 eV  ([1,5] shift of a group)
3. Cc1c[nH]pc1O; Ea = 2.43 ± 0.02 eV; ΔE -0.37 ± 0.02 eV  ([1,3] hydrogen shift)
4. CC1=CNP2OC12; Ea = 2.45 ± 0.09 eV; ΔE +0.08 ± 0.02 eV
5. CC1=CN=[PH2]C1=O; Ea = 2.93 ± 0.02 eV; ΔE +1.20 ± 0.02 eV  ([1,2] hydrogen shift)
6. CC1=C([O-])[PH]#[N+]C1; Ea = 3.25 ± 0.02 eV; ΔE +2.45 ± 0.02 eV  ([1,2] hydrogen shift)
7. CC1=C([O-])P=[NH+]C1; Ea = 3.42 ± 0.09 eV; ΔE +1.12 ± 0.09 eV  (hydrogen shift)

* * *

From C[C@@H](C=O)N(C)[C@@H]1C[C@H]1O
1. CC(C=O)N(C)C/C=C/O; Ea = 3.07 ± 0.03 eV; ΔE -0.26 ± 0.03 eV
2. C[C@H](C=O)N(C)[C@@H](C)C=O; Ea = 3.14 ± 0.03 eV; ΔE -0.64 ± 0.03 eV
3. CC(C=O)N(C)CCC=O; Ea = 3.18 ± 0.03 eV; ΔE -0.62 ± 0.03 eV
4. C/C(=C\O)N(C)[C@@H]1C[C@H]1O; Ea = 3.25 ± 0.03 eV; ΔE +0.34 ± 0.03 eV  ([1,3] hydrogen shift)
5. CC(C=O)N(C)C1=CC1.O; Ea = 3.80 ± 0.03 eV; ΔE +1.37 ± 0.03 eV  (loss of water)

* * *

From C=C(C)C(S)C(=N)O
1. C=C(C)C(S)C(N)=O; Ea = 1.54 ± 0.02 eV; ΔE -0.54 ± 0.02 eV  ([1,3] hydrogen shift)
2. CC(C)=CS.N=C=O; Ea = 2.00 ± 0.02 eV; ΔE +0.05 ± 0.02 eV  (loss of isocyanic acid)
3. C[C@@H]1CS[C@@H]1C(=N)O; Ea = 2.81 ± 0.09 eV; ΔE -0.16 ± 0.02 eV
4. C=C(C)C(S)C#N.O; Ea = 2.89 ± 0.02 eV; ΔE +0.47 ± 0.02 eV  (loss of water)
5. C=C(C)/C(S)=C(\N)O; Ea = 3.77 ± 0.03 eV; ΔE +0.08 ± 0.02 eV  ([1,3] hydrogen shift)
6. C[C@@H]1CN=C(O)[C@@H]1S; Ea = 4.03 ± 0.03 eV; ΔE -0.50 ± 0.02 eV
7. C=C(C)C=S.N=CO; Ea = 4.04 ± 0.02 eV; ΔE +0.87 ± 0.02 eV

* * *

From CCC(/C(C)=C\O)=C(\O)SC
1. CC[C@H]1[C@](C)(C=O)[C@]1(O)SC; Ea = 1.90 ± 0.03 eV; ΔE +0.01 ± 0.03 eV
2. CCC(=C=O)/C(C)=C\O.CS; Ea = 2.23 ± 0.03 eV; ΔE +0.78 ± 0.03 eV  (loss of methanethiol)
3. C.C=C(C(=O)SC)/C(C)=C\O; Ea = 2.81 ± 0.03 eV; ΔE -0.08 ± 0.03 eV  (loss of methane)
4. CCC(C(=O)SC)/C(C)=C\O; Ea = 2.85 ± 0.03 eV; ΔE -0.85 ± 0.03 eV
5. C=C.CSC(O)=C=C(C)CO; Ea = 3.33 ± 0.03 eV; ΔE +2.00 ± 0.03 eV  (loss of ethylene)

* * *

From C=C(Br)C(C)C(F)=C1CC1
1. C[C@@H]1[C@](C)(Br)[C@@]1(F)C1=CC1; Ea = 2.41 ± 0.03 eV; ΔE +0.99 ± 0.03 eV
2. C[C@@H]1[C@@](C)(Br)[C@]1(F)C1=CC1; Ea = 2.43 ± 0.03 eV; ΔE +1.04 ± 0.03 eV
3. Br.C#CC(C)C(F)=C1CC1; Ea = 2.91 ± 0.03 eV; ΔE +1.45 ± 0.03 eV  (loss of hydrogen bromide)

* * *

From O=C1OC(Cl)S1
1. O=C=S.O=CCl; Ea = 1.34 ± 0.02 eV; ΔE -0.57 ± 0.02 eV  (retro-[2+2] cycloaddition)
2. O=C=O.S=CCl; Ea = 1.45 ± 0.02 eV; ΔE -0.50 ± 0.02 eV  (retro-[2+2] cycloaddition)
3. O=CSC(=O)Cl; Ea = 2.57 ± 0.02 eV; ΔE -0.16 ± 0.02 eV